Computed reactions and their energies (gas phase, electronic energies; reactants and products apart; machine-learned potential)

CC(C)(C)C[CH:1]=[O:2].[PH3:3]>>CC(C)(C)C[CH:1]([OH:2])[PH2:3]
broken P3–H4; formed C1–P3, O2–H4
reaction energy -11.2 ± 0.6 kcal/mol

CC(C)(C)C[CH:1]=[O:2].[PH3:3]>>CC(C)(C)C[CH2:1][O:2][PH2:3]
broken P3–H4; formed C1–H4, O2–P3
reaction energy -18.6 ± 0.6 kcal/mol

CC(C)(C)[CH2:2][CH:1]=O.[PH3:3]>>CC(C)(C)[CH3:2].O=[CH:1][PH2:3]
broken C1–C2, P3–H4; formed C1–P3, C2–H4
reaction energy 1.4 ± 0.6 kcal/mol

C1CC1C[CH:1]=[O:2].[PH3:3]>>C1CC1C[CH:1]([OH:2])[PH2:3]
broken P3–H4; formed C1–P3, O2–H4
reaction energy -12.2 ± 0.5 kcal/mol

C1CC1C[CH:1]=[O:2].[PH3:3]>>C1CC1C[CH2:1][O:2][PH2:3]
broken P3–H4; formed C1–H4, O2–P3
reaction energy -19.4 ± 0.5 kcal/mol

O=[CH:1][CH2:2]C1CC1.[PH3:3]>>C1CC1[CH3:2].O=[CH:1][PH2:3]
broken C1–C2, P3–H4; formed C1–P3, C2–H4
reaction energy 2.3 ± 0.5 kcal/mol

O=[CH:1][CH2:2]C1CC1.[PH3:3]>>C1CC1[CH2:2][PH2:3].O=[CH2:1]
broken C1–C2, P3–H4; formed C1–H4, C2–P3
reaction energy 5.7 ± 0.5 kcal/mol

C[C:1](=O)[Cl:2].[PH3:3]>>C[C:1](=O)[PH3:3][Cl:2]
broken C1–Cl2; formed C1–P3, Cl2–P3
reaction energy 12.4 ± 0.4 kcal/mol

C[C:1](=O)[Cl:2].[PH3:3]>>C[C:1](=O)[PH2:3].[ClH:2]
broken C1–Cl2, P3–H4; formed C1–P3, Cl2–H4
reaction energy 2.3 ± 0.3 kcal/mol

C[C:1](Cl)=[O:2].[PH3:3]>>C[C:1](Cl)([OH:2])[PH2:3]
broken P3–H4; formed C1–P3, O2–H4
reaction energy -4.8 ± 0.4 kcal/mol

C[C:1](=O)[Cl:2].[PH3:3]>>C[CH:1]=O.[Cl:2][PH2:3]
broken C1–Cl2, P3–H4; formed C1–H4, Cl2–P3
reaction energy -2.3 ± 0.3 kcal/mol

ClC[CH:1]=[O:2].[PH3:3]>>ClC[CH:1]([OH:2])[PH2:3]
broken P3–H4; formed C1–P3, O2–H4
reaction energy -15.9 ± 0.4 kcal/mol

ClC[CH:1]=[O:2].[PH3:3]>>ClC[CH2:1][O:2][PH2:3]
broken P3–H4; formed C1–H4, O2–P3
reaction energy -20.9 ± 0.4 kcal/mol

O=[CH:1][CH2:2]Cl.[PH3:3]>>Cl[CH3:2].O=[CH:1][PH2:3]
broken C1–C2, P3–H4; formed C1–P3, C2–H4
reaction energy 0.6 ± 0.3 kcal/mol

C[C:1](S)=[O:2].[PH3:3]>>C[C:1](S)([OH:2])[PH2:3]
broken P3–H4; formed C1–P3, O2–H4
reaction energy -3.1 ± 0.4 kcal/mol

C[C:1](=O)[SH:2].[PH3:3]>>C[CH:1]=O.[SH:2][PH2:3]
broken C1–S2, P3–H4; formed C1–H4, S2–P3
reaction energy -0.8 ± 0.3 kcal/mol

C[C:1](S)=[O:2].[PH3:3]>>C[CH:1](S)[O:2][PH2:3]
broken P3–H4; formed C1–H4, O2–P3
reaction energy -9.2 ± 0.4 kcal/mol

CC(c1ccc(N)c[cH:2]1)=[O:1].[PH3:3]>>C/C(=C1\C=CC(N)=C[CH:2]1[PH2:3])[OH:1]
broken P3–H4; formed O1–H4, C2–P3
reaction energy 17.8 ± 0.8 kcal/mol

CC(=O)c1ccc(N)[cH:2][cH:1]1.[PH3:3]>>CC(=O)C1=CC=C(N)[CH2:2][CH:1]1[PH2:3]
broken P3–H4; formed C1–P3, C2–H4
reaction energy 4.5 ± 0.8 kcal/mol

CC(=O)[c:1]1ccc(N)c[cH:2]1.[PH3:3]>>CC(=O)[C@@H:1]1C=CC(N)=C[C@H:2]1[PH2:3]
broken P3–H4; formed C1–H4, C2–P3
reaction energy 13.9 ± 0.8 kcal/mol

C[C:1](c1ccc(N)cc1)=[O:2].[PH3:3]>>C[CH:1](c1ccc(N)cc1)[O:2][PH2:3]
broken P3–H4; formed C1–H4, O2–P3
reaction energy -10.1 ± 0.8 kcal/mol

C[C:1](=O)[c:2]1ccc(N)cc1.[PH3:3]>>C[C:1](=O)[PH2:3].Nc1cc[cH:2]cc1
broken C1–C2, P3–H4; formed C1–P3, C2–H4
reaction energy 6.6 ± 0.8 kcal/mol